Calculated reactions (electronic energies, gas phase; relative to separate molecules)

reactant: C#[N+][O-].CN=C=S
product: C/N=c1\oncs1
barrier: 60 ± 2 kJ/mol

reactant: C#[N+][O-].CN=C=S
product: CN(C#[S+])/C=N\[O-]
barrier: 115 ± 3 kJ/mol

reactant: C#[N+][O-].CN=C=S
product: O/N=C\CN=C=S
barrier: 204 ± 2 kJ/mol

reactant: C#[N+][O-].CN=C=S
product: CO/N=C\SC#N
barrier: 311 ± 2 kJ/mol

reactant: C#[N+][O-].COCCN=C=S
product: COCC/N=c1\oncs1
barrier: 61 ± 3 kJ/mol

reactant: C#[N+][O-].COCCN=C=S
product: C#N.COC.O=CN=C=S
barrier: 423 ± 9 kJ/mol

reactant: C#[N+][O-].O=CCN=C=S
product: S=C=NCC1OC=NO1
barrier: 47 ± 3 kJ/mol

reactant: C#[N+][O-].O=CCN=C=S
product: O=CC/N=c1\oncs1
barrier: 59 ± 3 kJ/mol

reactant: C#[N+][O-].O=CCN=C=S
product: O=CCN(C#[S+])/C=N\[O-]
barrier: 112 ± 4 kJ/mol

reactant: C#[N+][O-].OCN=C=S
product: OC/N=c1\oncs1
barrier: 46 ± 2 kJ/mol

reactant: C#[N+][O-].OCN=C=S
product: [O-]/N=C\N(C#[S+])CO
barrier: 81 ± 3 kJ/mol

reactant: C#[N+][O-].OCN=C=S
product: O/N=C\OCN=C=S
barrier: 119 ± 2 kJ/mol

reactant: C#[N+][O-].FC(F)(F)c1ccc(CN=C=S)cc1
product: FC(F)(F)c1ccc(C/N=c2\oncs2)cc1
barrier: 56 ± 5 kJ/mol

reactant: C#[N+][O-].FC(F)(F)c1ccc(CN=C=S)cc1
product: [O-]/N=C\N(C#[S+])Cc1ccc(C(F)(F)F)cc1
barrier: 105 ± 6 kJ/mol

reactant: C#[N+][O-].S=C=NCc1ccncc1
product: c1cc(C/N=c2\oncs2)ccn1
barrier: 57 ± 4 kJ/mol

reactant: C#[N+][O-].S=C=NCc1ccncc1
product: S=C=NC[C@]12C=CN=C[C@H]1C=NO2
barrier: 82 ± 4 kJ/mol

reactant: C#[N+][O-].CC(=O)NCN=C=S
product: CC(=O)NCn1cnoc1=S
barrier: 96 ± 3 kJ/mol

reactant: C#[N+][O-].CC(=O)NCN=C=S
product: N#CS.[C-]#[N+]OCNC(C)=O
barrier: 169 ± 3 kJ/mol

reactant: C#[N+][O-].CC(=O)NCN=C=S
product: C#N.CC(=O)NCN=C=S=O
barrier: 228 ± 3 kJ/mol

reactant: C#[N+][O-].CC(=O)NCN=C=S
product: C#N.CC(=O)[NH+]([O-])CN=C=S
barrier: 234 ± 3 kJ/mol

reactant: CCN=C=S.c1ccoc1
product: CC/N=C1/S[C@H]2C=C[C@@H]1O2
barrier: 128 ± 3 kJ/mol

reactant: CCN=C=S.c1ccoc1
product: CCN1C(=S)[C@H]2C=C[C@@H]1O2
barrier: 133 ± 3 kJ/mol

reactant: CCN=C=S.c1ccoc1
product: C/C=N\C(=S)C1C=COC1
barrier: 201 ± 3 kJ/mol

reactant: CCN=C=S.c1ccoc1
product: C/C=N\C(=S)C1CC=CO1
barrier: 204 ± 3 kJ/mol

reactant: CCN=C=S.c1ccoc1
product: S=C=NCCC1C=CCO1
barrier: 281 ± 3 kJ/mol